Calculated reactions (gas phase, electronic energies; relative to separate molecules; ±3 kJ/mol)

C([CH:1]1C=CCC1)#[CH:2].[CH2:3]=[PH:4] → C(=[C:1]1C=CCC1)=[CH:2][PH:4][CH3:3] (addition): broken C1–H5; formed C2–P4, H5–C3; Ea = 56 kJ/mol, ΔE -159 kJ/mol

C#CC1C[CH2:2]C=[CH:1]1.[CH2:3]=[PH:4] → C#C[C@@H]1C[CH:2]=C[C@H:1]1[CH2:3][PH2:4] (addition): broken C2–H5; formed C1–C3, H5–P4; Ea = 89 kJ/mol, ΔE -110 kJ/mol